Calculated reaction energies (gas phase, electronic energies; products apart; closed-shell steps only; machine-learned potential, ±0.6 kcal/mol)

C=CC1=C(CP)CC1
  C/C=C1/CCC12CP2   reaction energy -0.4 kcal/mol
  C=CC(=C)C(=C)CP   reaction energy -2.7 kcal/mol
  C/C=C1/CC/C1=C/P   reaction energy 2.6 kcal/mol
  C=C1CC/C1=C/CP   reaction energy 2.6 kcal/mol
  C/C=C1\CC=C1CP   reaction energy 2.4 kcal/mol
  C/C=C1/CC=C1CP   reaction energy 3.0 kcal/mol


CCS[C@]1([C@@H]([SiH3])Cl)C[C@H](N)S1
  CC[SH+]C([S-])(CC=N)C([SiH3])Cl   reaction energy 30.7 kcal/mol
  CCS[C@@](S)(CC=N)[C@@H]([SiH3])Cl   reaction energy 6.7 kcal/mol
  CCS[C@@](S)(/C=C/N)[C@@H]([SiH3])Cl   reaction energy 5.8 kcal/mol
  C=C(SCC)C([SiH3])Cl.NC=S   reaction energy 13.1 kcal/mol
  CCS[C@]1([SiH3])C[C@H](N)S[C@@H]1Cl   reaction energy -10.1 kcal/mol
  CCS[C@](C)(SC=N)[C@@H]([SiH3])Cl   reaction energy 4.0 kcal/mol


C[C@H]1S[C@@]1(C)CF
  C=CC(C)(S)CF   reaction energy 7.3 kcal/mol
  C=C(CF)C(C)S   reaction energy 7.7 kcal/mol